Retro-[2+2] cycloaddition, calculated (gas phase, no zero-point energy; products apart; closed-shell steps only)

(barrier, reaction energy; kcal/mol)
CO[C@H]1NC(=O)[C@H]1NC(C)=O>>CO/C=C\NC(C)=O.N=C=O  38.1 ± 0.8  9.9 ± 0.8
CO[C@H]1C(=O)N[C@@H]1P(C)C>>CO/C=C/P(C)C.N=C=O  44.4 ± 0.7  1.6 ± 0.7
C#CC1NCN1C>>C#C/C=N\C.C=N  48.8 ± 2.1  4.2 ± 0.5
C=C(C)[C@H]1C(=O)N[C@@H]1C>>C=C(C)/C=C/C.N=C=O  50.9 ± 0.6  7.6 ± 0.6
N#Cc1ccc(C2CNC2=O)cc1>>C=Cc1ccc(C#N)cc1.N=C=O  51.8 ± 0.9  7.5 ± 0.9
O=C1NCC1S>>C=CS.N=C=O  52.2 ± 0.4  8.2 ± 0.4
C[C@H]1C(=O)N[C@H]1C>>CC=C=O.CC=N  54.5 ± 0.5  36.4 ± 0.5
O=C1CC(F)N1>>C=CF.N=C=O  55.3 ± 0.4  15.5 ± 0.4
O=C1CC(Cc2ccccc2)N1>>C=C=O.N=CCc1ccccc1  57.4 ± 0.8  35.5 ± 0.8
N#C[C@H]1NC(=O)[C@@H]1c1ccc(Cl)cc1>>N#CC=N.O=C=Cc1ccc(Cl)cc1  60.6 ± 1.0  35.1 ± 1.0
CC(=O)O[C@H]1NC(=O)[C@@H]1O>>CC(=O)OC=N.O=C=CO  62.9 ± 0.7  47.1 ± 0.7
CC(=O)C[C@H]1C(=O)N[C@@H]1C(C)C>>CC(=O)CC=C=O.CC(C)C=N  67.8 ± 0.8  38.3 ± 0.8
C#CC[C@H]1NC(=O)[C@@H]1CCl>>C#CCC=N.O=C=CCCl  69.2 ± 0.7  38.8 ± 0.7
C#CC[C@H]1C(=O)N[C@H]1C(F)F>>C#CCC=C=O.N=CC(F)F  69.4 ± 0.8  39.3 ± 0.8
O=C1NCC1CCO>>C=N.O=C=CCCO  70.2 ± 0.6  41.7 ± 0.6